Computed reactant, transition state and product (gas phase, electronic energies; ±0.5 kcal/mol)

C=CCC#N.[Br-] → C=CCBr.[C-]#N (substitution at carbon)

11
reactant, positions in Å
C 0.76 -0.20 -0.25
C 1.60 -0.68 0.85
N 2.27 -1.03 1.73
C -0.60 0.22 0.23
C -1.00 1.49 0.29
H 1.27 0.63 -0.73
H 0.62 -1.01 -0.97
H -1.27 -0.59 0.50
H -0.35 2.30 0.00
H -2.00 1.74 0.62
Br -0.96 -2.59 -2.11

11
transition state, 50.6 kcal/mol above the reactant
C 0.40 -0.64 -0.49
C 1.80 -0.25 1.33
N 2.51 -0.09 2.25
C -0.73 0.02 0.17
C -1.06 1.29 -0.02
H 1.11 -0.05 -1.04
H 0.68 -1.64 -0.24
H -1.31 -0.61 0.84
H -0.49 1.92 -0.69
H -1.91 1.73 0.49
Br -0.67 -1.40 -2.43

11
product, +42.6 kcal/mol relative to the reactant
C 0.32 -0.26 -0.83
C 1.72 -1.78 1.71
N 2.31 -2.00 2.70
C -0.75 0.37 -0.03
C -1.04 1.67 -0.07
H 0.91 0.46 -1.38
H 0.93 -0.93 -0.21
H -1.28 -0.29 0.65
H -0.50 2.34 -0.73
H -1.79 2.10 0.57
Br -0.50 -1.41 -2.22

Changing bonds at start, saddle and product (Å; atoms numbered as listed): C1-C2 1.46, 2.33, 3.28; C1-Br11 3.48, 2.34, 1.98